Calculated reactions and barriers (electronic energies, gas phase; relative to separate molecules; closed-shell steps only; machine-learned potential)

C(C=[CH2:3])=[CH2:2].C[Si](Cl)(CB(O)O)[CH3:1]>>C[Si](Cl)(CB(O)O)[CH2:1][CH2:2]/C=C\[CH3:3]
broken C1-H4; formed C1-C2, H4-C3
barrier 58.0 ± 2.2 kcal/mol; ΔE -16.2 ± 0.8 kcal/mol

C(C=[CH2:3])=[CH2:2].C[Si](C)(Cl)CB(O)[OH:1]>>C[Si](C)(Cl)CB(O)[O:1][CH2:3]/C=C\[CH3:2]
broken O1-H4; formed O1-C3, H4-C2
barrier 59.2 ± 0.8 kcal/mol; ΔE -8.3 ± 0.8 kcal/mol

C=C[CH:3]=[CH2:2].C[Si](C)(Cl)[CH2:1]B(O)O>>C=C[CH2:3][CH2:2][CH:1](B(O)O)[Si](C)(C)Cl
broken C1-H4; formed C1-C2, H4-C3
barrier 82.5 ± 0.8 kcal/mol; ΔE -13.7 ± 0.8 kcal/mol